Calculated start, saddle point and product (electronic energies, gas phase; ±0.6 kcal/mol)

C#CC(N=O)(PCC)SC → C#CC1(SC)[NH+]([O-])P1CC

Reactant (Å):
C 0.636 -2.470 -0.724
C 0.718 -1.293 -0.477
C 0.801 0.128 -0.217
N 0.118 0.982 -1.277
O -0.567 0.370 -2.051
P -0.071 0.581 1.386
C -1.745 -0.121 1.056
C -2.768 0.523 1.989
S 2.487 0.743 -0.063
C 3.114 0.310 -1.697
H 0.569 -3.509 -0.932
H -0.335 1.909 0.974
H -1.676 -1.193 1.244
H -2.033 0.010 0.014
H -2.462 0.442 3.032
H -2.896 1.579 1.760
H -3.736 0.037 1.886
H 4.173 0.559 -1.689
H 2.997 -0.757 -1.872
H 2.616 0.883 -2.474

Transition state (Å), 21.8 kcal/mol above it:
C 0.530 -2.420 -0.871
C 0.688 -1.287 -0.490
C 0.876 0.070 -0.067
N 0.090 1.097 -0.961
O -0.826 0.661 -1.646
P -0.073 0.733 1.375
C -1.653 -0.150 1.101
C -2.764 0.416 1.982
S 2.566 0.630 0.080
C 3.120 0.331 -1.610
H 0.390 -3.420 -1.201
H -0.201 1.821 0.041
H -1.489 -1.211 1.298
H -1.908 -0.071 0.034
H -2.521 0.325 3.041
H -2.936 1.470 1.768
H -3.695 -0.117 1.805
H 4.160 0.645 -1.651
H 3.049 -0.728 -1.846
H 2.537 0.919 -2.314

Product (Å), at 10.2 kcal/mol:
C 0.528 -2.355 -0.955
C 0.662 -1.226 -0.553
C 0.854 0.101 -0.051
N -0.027 1.128 -0.673
O -0.963 0.827 -1.497
P -0.195 0.796 1.325
C -1.702 -0.206 1.109
C -2.782 0.231 2.096
S 2.533 0.667 0.116
C 3.114 0.378 -1.569
H 0.396 -3.343 -1.320
H 0.450 2.022 -0.789
H -1.462 -1.263 1.217
H -2.013 -0.045 0.065
H -2.475 0.071 3.130
H -3.022 1.286 1.977
H -3.696 -0.337 1.928
H 4.141 0.736 -1.605
H 3.088 -0.684 -1.795
H 2.514 0.929 -2.287

Bond lengths, start to saddle to product (Å; atoms in order): P6–H12 1.42, 1.73, 2.53; N4–P6 2.70, 2.37, 2.03; N4–H12 2.48, 1.27, 1.02


C/C=C(CO)\C(O)=C/C → C=C/C(CO)=C(/O)CC ([1,5] hydrogen shift)

Reactant (Å):
C 1.251 -1.281 -1.391
C 0.203 -1.765 -0.439
C -0.614 -0.993 0.286
O -1.608 -1.510 1.085
C -0.647 0.483 0.309
C 0.402 1.246 0.629
C 1.757 0.773 1.046
C -2.001 1.072 -0.023
O -2.006 2.479 -0.147
H 2.256 -1.462 -1.007
H 1.151 -0.213 -1.573
H 1.171 -1.802 -2.344
H 0.084 -2.842 -0.346
H -1.628 -2.464 0.968
H 0.248 2.319 0.622
H 2.068 1.289 1.954
H 1.774 -0.299 1.227
H 2.503 0.999 0.280
H -2.381 0.596 -0.933
H -2.701 0.835 0.776
H -1.456 2.711 -0.897

Transition state (Å), 39.9 kcal/mol above it:
C 1.540 -1.383 -1.194
C 0.615 -1.497 0.004
C -0.625 -0.814 0.005
O -1.798 -1.496 0.210
C -0.736 0.573 0.141
C 0.337 1.277 0.681
C 1.649 0.763 0.824
C -2.119 1.187 0.138
O -2.099 2.603 0.154
H 2.586 -1.504 -0.908
H 1.423 -0.422 -1.690
H 1.301 -2.156 -1.926
H 0.545 -2.517 0.385
H -1.661 -2.414 -0.031
H 0.070 2.188 1.204
H 2.248 1.224 1.603
H 1.291 -0.594 0.857
H 2.238 0.554 -0.061
H -2.683 0.810 -0.718
H -2.666 0.890 1.032
H -1.632 2.900 -0.629

Product (Å), at 2.0 kcal/mol:
C 1.520 -1.559 -1.270
C 0.760 -1.491 0.055
C -0.504 -0.696 -0.038
O -1.504 -1.301 -0.762
C -0.753 0.504 0.519
C 0.241 1.282 1.269
C 1.519 1.499 0.940
C -2.113 1.135 0.413
O -2.095 2.328 -0.369
H 2.425 -2.156 -1.163
H 1.803 -0.562 -1.604
H 0.916 -2.009 -2.058
H 0.493 -2.504 0.373
H -1.215 -2.182 -1.008
H -0.144 1.771 2.159
H 2.155 2.102 1.570
H 1.392 -1.069 0.831
H 1.950 1.104 0.031
H -2.837 0.425 0.019
H -2.443 1.453 1.402
H -1.739 2.097 -1.230

Bond lengths, start to saddle to product (Å; atoms in order): C7–H17 1.09, 1.40, 2.57; C2–H17 2.72, 1.41, 1.09